Easiest reactions found, calculated (gas phase, electronic energies; relative to separate molecules; from a machine-learned potential, ±3 kJ/mol)

reaction, barrier, reaction energy (kJ/mol)
C=CO.CS/C=C/C(C)=O >> CSC(CC=O)CC(C)=O  118  -120
C=CO.CS/C=C/C(C)=O >> CSCC(CC=O)C(C)=O  124  -111